Lowest calculated barriers found (gas phase, electronic energies; products apart; closed-shell steps only; machine-learned potential)

From CC12C=C1C=CS2

| product | barrier (kJ/mol) | reaction energy (kJ/mol) |
|---|---|---|
| CC1=CC/1=C/C=S | 61 ± 2 | -11 ± 2 |
| C=C1C=C=CCS1 | 247 ± 2 | -31 ± 2 |
| CC1=C=C=CCS1 | 294 ± 2 | +60 ± 2 |

* * *

From C/C=N/C(C)(CN)CO

| product | barrier (kJ/mol) | reaction energy (kJ/mol) |
|---|---|---|
| C[C@@H]1NC[C@](C)(CO)N1 | 209 ± 3 | -24 ± 3 |
| C=N.CC/N=C(\C)CO | 215 ± 3 | +93 ± 3 |
| C[C@@H]1N[C@](C)(CN)CO1 | 238 ± 3 | -32 ± 3 |
| C=CNC(C)(CN)CO | 284 ± 3 | +30 ± 3 |
| C/C=N/C(C)CN.C=O | 396 ± 3 | +85 ± 3 |

* * *

From CC#CN(C)N1CC1

| product | barrier (kJ/mol) | reaction energy (kJ/mol) |
|---|---|---|
| C1=NC1.CC=C=NC | 155 ± 2 | -20 ± 2 |
| C=NCC(C)=C=NC | 224 ± 3 | -194 ± 2 |

* * *

From CC(C)C(Cl)CO

| product | barrier (kJ/mol) | reaction energy (kJ/mol) |
|---|---|---|
| CC(C)=CCO.Cl | 213 ± 2 | +82 ± 2 |
| CC(C)CC=O.Cl | 232 ± 2 | +37 ± 2 |
| CC(C)/C=C/O.Cl | 239 ± 2 | +74 ± 2 |
| C[C@H](CO)[C@@H](C)Cl | 272 ± 2 | +1 ± 2 |
| C=C(Cl)C(C)C.O | 312 ± 2 | +51 ± 2 |
| CC(C)C(Cl)C=O.[H][H] | 388 ± 2 | +115 ± 2 |
| C=O.CC(C)CCl | 404 ± 2 | +88 ± 2 |
| CC(C)CC(O)Cl | 475 ± 2 | -10 ± 2 |

* * *

From CC1=C2C=C(N)[C@@]2(C)[C@@H](O)C1

| product | barrier (kJ/mol) | reaction energy (kJ/mol) |
|---|---|---|
| C=C1C[C@H](O)[C@]2(C)[C@@]3(N)C[C@]132 | 282 ± 3 | +57 ± 3 |
| CC1=C2CC(=N)[C@@]2(C)[C@@H](O)C1 | 334 ± 3 | -24 ± 3 |
| CC(C)=C1C=C(N)C1(C)C=O | 344 ± 3 | -44 ± 3 |

* * *

From C[C@@H](N)[C@](C)(C#N)OC=O

| product | barrier (kJ/mol) | reaction energy (kJ/mol) |
|---|---|---|
| C[C@H]1N[C@@H](O)O[C@@]1(C)C#N | 169 ± 3 | +1 ± 3 |
| CC(=C=N)OC=O.CC=N | 241 ± 3 | +205 ± 3 |
| C[C@@H](N)[C@@](C)(O)C#N.[C-]#[O+] | 270 ± 3 | +27 ± 3 |
| C=C(C#N)C(C)N.O=CO | 280 ± 3 | +46 ± 3 |
| CC(=C=NOC=O)C(C)N | 296 ± 3 | +245 ± 3 |
| C[C@H]1NC(=N)[C@]1(C)OC=O | 365 ± 3 | +34 ± 3 |

* * *

From CC1=C(F)[C@@H]2CS[C@H]12

| product | barrier (kJ/mol) | reaction energy (kJ/mol) |
|---|---|---|
| CC1=CSCC=C1F | 176 ± 9 | -106 ± 2 |
| CC1=C[C@H]2CS[C@@]12F | 180 ± 9 | 0 ± 2 |
| C[C@]12SC[C@@H]3[C@H]1[C@@]32F | 218 ± 3 | +47 ± 2 |
| CC1=C[C@@H](C=S)[C@@H]1F | 258 ± 3 | +12 ± 2 |
| C=S.CC1=C(F)C=C1 | 272 ± 2 | +291 ± 2 |

* * *

From CC1=N[C@@H]2CCNO[C@]12C

| product | barrier (kJ/mol) | reaction energy (kJ/mol) |
|---|---|---|
| CC1=C(\C)ONCC\C=N\1 | 164 ± 3 | +70 ± 3 |
| CC1=C(/C)ONCC/C=N\1 | 172 ± 3 | +95 ± 3 |
| CC#N.CC1=CCCNO1 | 238 ± 9 | -23 ± 3 |
| C=C1N[C@@H]2CCNO[C@]12C | 331 ± 3 | +21 ± 3 |
| C=NO[C@]1(C)C(C)=N[C@@H]1C | 377 ± 9 | +20 ± 3 |